Computed reactions, easiest found (electronic energies, gas phase; reactants and products apart; closed-shell steps only)

reaction, barrier, reaction energy (kcal/mol)
CN(O)SCO.Cc1coc(O)c1>>CC1=COC(=O)C1.CN(O)SCO  17.1 ± 0.9  -11.0 ± 0.9
CN(O)SCO.Cc1coc(O)c1>>CC1=CO[C@@H](O)[C@@H]1OCSN(C)O  51.5 ± 0.9  -1.9 ± 0.9
C=CNCF.O=C1SC12CC2>>C=CN=C.O=C(F)C1(S)CC1  13.7 ± 0.8  -19.2 ± 0.8
C=CNCF.O=C1SC12CC2>>C=CNC(F)C(=O)C1(S)CC1  45.2 ± 0.8  -33.7 ± 0.8
C[C@@H]1CCC[C@H]1O>>CC1=CCCC1.O  68.4 ± 0.3  9.2 ± 0.3
C[C@@H]1CCC[C@H]1O>>CC1C=CCC1.O  72.0 ± 0.3  11.4 ± 0.3
C[C@@H]1CCC[C@H]1O>>CCCC(C)C=O  82.8 ± 0.3  5.2 ± 0.3
C[C@@H]1CCC[C@H]1O>>CCCCCC=O  83.2 ± 0.3  5.8 ± 0.3
C[C@@H]1CCC[C@H]1O>>CCC(C)C(C)=O  100.8 ± 2.0  -1.9 ± 0.3
C=CN(S)C=C.CC(O)(O)P>>C=CN(S)CCOC(C)(O)P  64.2 ± 0.8  -11.8 ± 0.8
CSc1ccco1.[CH2-][S+](C)C>>CSC1(C[S+](C)C)C=C[CH-]O1  30.6 ± 0.8  25.8 ± 0.8
CSc1ccco1.[CH2-][S+](C)C>>[CH2-][S+](C)CC1C=CC(SC)O1  64.5 ± 0.9  -6.0 ± 0.8
C=C(C)C#CONCO>>C=C(C)C=C=O.N=CO  14.7 ± 0.8  -65.5 ± 0.6
C=C(C)C#CONCO>>C=C(C)/C=C1/OCNO1  57.5 ± 0.7  -38.2 ± 0.6
C=C1COC=N1.CC(N)/C=C/S>>C[C@@H](N)[C@@H](C=S)[C@]1(C)COC=N1  25.3 ± 0.8  -22.3 ± 0.8
C=C1COC=N1.CC(N)/C=C/S>>C[C@@H](N)/C=C/S[C@@]1(C)COC=N1  31.9 ± 2.2  -23.5 ± 0.8
C=C1COC=N1.CC(N)/C=C/S>>C[C@@H](N)[C@@H]1[C@@H](S)CC2=N[C@H]1OC2  40.7 ± 0.9  16.4 ± 0.8
C=NCC(=C)O.C[SiH2]C(O)=S>>C=C(O)/C=N/CSC(O)[SiH2]C  22.9 ± 0.8  -13.0 ± 0.8
C=NCC(=C)O.C[SiH2]C(O)=S>>C=C(O)CN(C)SC(=O)[SiH2]C  45.4 ± 0.8  -13.6 ± 0.8